Calculated reactions, lowest barriers found (electronic energies, gas phase; products apart)

From FC(F)(Cl)/C(=N\S)C1=NCC1

| product | barrier (kcal/mol) | reaction energy (kcal/mol) | kind |
|---|---|---|---|
| C=NC(=C)/C(=N/S)C(F)(F)Cl | 36.0 ± 0.8 | 0.1 ± 0.8 | ring opening |
| Cl.FC(F)=C(N=S)C1=NCC1 | 43.0 ± 0.8 | 33.5 ± 2.2 | loss of hydrogen chloride |
| C=C.N#C/C(=N/S)C(F)(F)Cl | 55.3 ± 2.1 | 7.6 ± 0.8 | retro-[2+2] cycloaddition |